Easiest reactions found, calculated (gas phase, no zero-point energy; products apart; machine-learned potential, ±0.03 eV)

N[C@H](Cl)[C@H](F)C(=S)[C@H](O)F
* Cl.N=C[C@H](F)C(=S)[C@H](O)F, barrier 0.96 eV; ΔE = 0.74 eV  (loss of hydrogen chloride)
* N[C@@H](F)[C@@H](Cl)C(=S)[C@H](O)F, barrier 1.74 eV; ΔE = -0.01 eV
* N=CCl.OC(F)/C(S)=C/F, barrier 1.83 eV; ΔE = 1.04 eV
* N=CCl.OC(F)/C(S)=C\F, barrier 1.91 eV; ΔE = 0.97 eV
* N[C@H](Cl)[C@H](F)[C@@]1(S)O[C@@H]1F, barrier 2.24 eV; ΔE = 0.76 eV
* F.N[C@H](Cl)[C@H](F)C(=S)C=O, barrier 2.26 eV; ΔE = 0.45 eV  (loss of hydrogen fluoride)
* N[C@H](Cl)/C(F)=C(\S)[C@H](O)F, barrier 2.78 eV; ΔE = 0.10 eV  ([1,3] hydrogen shift)
C/C(=C\O)C(C#CO)CCO
* C[C@]1(CO)C(=C=O)[C@H]1CCO, barrier 1.98 eV; ΔE = -0.64 eV
* C[C@]1(C=O)/C(=C/O)[C@H]1CCO, barrier 2.12 eV; ΔE = -0.98 eV
* C[C@H](C=O)[C@H](C#CO)CCO, barrier 2.99 eV; ΔE = -0.36 eV  ([1,3] hydrogen shift)